Calculated reactions (gas phase, no zero-point energy; reactants and products apart)

CC1=CCC1[N:2](C=[CH2:1])[O:3][CH3:4]>>CC1=CCC1/[N:2]=C/[CH3:1].[O:3]=[CH2:4]
broken N2-O3, C4-H5; formed C1-H5
Ea = 127 ± 3 kJ/mol, energy change -106 ± 3 kJ/mol

CO[N:2](C=[CH2:1])[CH:3]1C[CH:4]=C1C>>CO/[N:2]=C/[CH2:1][CH:4]1C[CH:3]=C1C
broken N2-C3; formed C1-C4
Ea = 159 ± 3 kJ/mol, energy change -59 ± 3 kJ/mol

CON(C1[CH2:3]C=[C:4]1C)[CH:2]=[CH2:1]>>CON1[C@H]2[CH:3]=C[C@@:4]2(C)[C@H:2]1[CH3:1]
broken C3-H5; formed C1-H5, C2-C4
Ea = 234 ± 3 kJ/mol, energy change +24 ± 3 kJ/mol

C=C[N:1]([O:2]C)[CH:3]1CC=C1C>>C=C/[N:1]=[C:3]1/CC=C1C.C[OH:2]
broken N1-O2, C3-H4; formed O2-H4
Ea = 248 ± 3 kJ/mol, energy change -94 ± 3 kJ/mol

C=C[N:1]([O:2]C)[CH:3]1CC=[C:4]1C>>C=C/[N:1]=[CH:3]/C/C=[C:4](/C)[O:2]C
broken N1-O2, C3-C4; formed O2-C4
Ea = 300 ± 9 kJ/mol, energy change -183 ± 3 kJ/mol

---

C[N:3]([CH2:2]C(C=N)=[CH2:1])[CH3:4]>>C[N:3]=[CH2:4].N=CC([CH3:1])=[CH2:2]
broken C2-N3, C4-H5; formed C1-H5
Ea = 210 ± 2 kJ/mol, energy change +54 ± 2 kJ/mol

C[N:4](C)[CH2:3][C:2](C=N)=[CH2:1]>>C[N:4](C)[C:2]1(C=N)[CH2:1][CH2:3]1
broken C3-N4; formed C1-C3, C2-N4
Ea = 377 ± 9 kJ/mol, energy change +31 ± 2 kJ/mol

C=C(CN(C)[CH3:3])[CH:1]=[NH:2]>>C=C1CN(C)[CH2:3][CH:1]1[NH2:2]
broken C3-H4; formed C1-C3, N2-H4
Ea = 393 ± 2 kJ/mol, energy change -42 ± 2 kJ/mol

CN(C[C:2](C=N)=[CH2:1])[CH3:3]>>CN1C[C:2](C=N)([CH3:1])[CH2:3]1
broken C3-H4; formed C1-H4, C2-C3
Ea = 427 ± 2 kJ/mol, energy change +10 ± 2 kJ/mol

C=[C:1](CN(C)C)[CH:2]=[NH:3]>>C=[CH:1]CN(C)C.[CH:2]#[N:3]
broken C1-C2, N3-H4; formed C1-H4
Ea = 437 ± 2 kJ/mol, energy change +58 ± 2 kJ/mol

---

C=NOC(=[CH2:3])[NH2:4].CNS[CH:1]=[C:2]=S>>C=NOC([CH2:3][CH:1](SNC)[CH:2]=S)=[NH:4]
broken N4-H5; formed C1-C3, C2-H5
Ea = 131 ± 4 kJ/mol, energy change -147 ± 4 kJ/mol